Calculated reactions, lowest barriers found (gas phase, electronic energies; reactants and products apart; closed-shell steps only)

Reactant: C/C=C(\C#N)CNCF
Product: C=NC/C(C#N)=C/C.F
Barrier: 40.5 ± 0.6 kcal/mol
Reaction energy: 14.8 ± 0.6 kcal/mol

Reactant: C/C=C(\C#N)CNCF
Product: CC/C(C#N)=C/NCF
Barrier: 72.4 ± 0.6 kcal/mol
Reaction energy: -6.3 ± 0.6 kcal/mol

Reactant: C/C=C(\C#N)CNCF
Product: C=C(C#N)C(C)NCF
Barrier: 72.9 ± 0.6 kcal/mol
Reaction energy: 1.5 ± 0.6 kcal/mol

Reactant: N#C/C=N\CO.N=C1CSC1F
Product: N#C/C=N\CO[C@]1(N)CS[C@H]1F
Barrier: 35.6 ± 0.8 kcal/mol
Reaction energy: -18.0 ± 0.8 kcal/mol

Reactant: N#C/C=N\CO.N=C1CSC1F
Product: N=C1CSC1F.N=C=C=NCO
Barrier: 52.9 ± 0.8 kcal/mol
Reaction energy: 40.6 ± 0.8 kcal/mol

Reactant: CC#C[C@H]1C[C@H]1/C=C\P(C)C
Product: C=C(C#CC)C/C=C\P(C)C
Barrier: 64.2 ± 2.2 kcal/mol
Reaction energy: -6.5 ± 0.8 kcal/mol

Reactant: CC#C[C@H]1C[C@H]1/C=C\P(C)C
Product: CC#C/C=C(C)\C=C/P(C)C
Barrier: 68.1 ± 2.2 kcal/mol
Reaction energy: -11.0 ± 0.8 kcal/mol

Reactant: CC#C[C@H]1C[C@H]1/C=C\P(C)C
Product: C=C=C=CC(C)/C=C\P(C)C
Barrier: 83.3 ± 0.8 kcal/mol
Reaction energy: 5.4 ± 0.8 kcal/mol

Reactant: C[C@H]1C[C@H]1/C=C\C#N
Product: C=CC/C=C/CC#N
Barrier: 52.1 ± 0.6 kcal/mol
Reaction energy: -1.3 ± 0.6 kcal/mol

Reactant: C[C@H]1C[C@H]1/C=C\C#N
Product: N#C[C@@H]1C[C@H]2C[C@H]2C1
Barrier: 67.7 ± 2.1 kcal/mol
Reaction energy: -10.8 ± 0.6 kcal/mol

Reactant: C[C@H]1C[C@H]1/C=C\C#N
Product: C[C@H]1C[C@H]1C=C=C=N
Barrier: 110.1 ± 0.6 kcal/mol
Reaction energy: 39.9 ± 0.6 kcal/mol

Reactant: C=C[C@H]1C[C@@H]1SC
Product: CSC1C=CCC1
Barrier: 53.8 ± 2.1 kcal/mol
Reaction energy: -24.1 ± 0.5 kcal/mol

Reactant: C=C[C@H]1C[C@@H]1SC
Product: C/C=C\C=C\SC
Barrier: 55.6 ± 0.5 kcal/mol
Reaction energy: -11.2 ± 0.5 kcal/mol

Reactant: C=C[C@H]1C[C@@H]1SC
Product: C=CC/C=C/SC
Barrier: 59.6 ± 2.1 kcal/mol
Reaction energy: -6.6 ± 0.5 kcal/mol

Reactant: C=C[C@H]1C[C@@H]1SC
Product: C=C(/C=C\C)SC
Barrier: 61.2 ± 2.1 kcal/mol
Reaction energy: -9.9 ± 0.5 kcal/mol

Reactant: C=C[C@H]1C[C@@H]1SC
Product: C=C=CC(C)SC
Barrier: 66.0 ± 2.1 kcal/mol
Reaction energy: 3.2 ± 0.5 kcal/mol

Reactant: CC#C/C=C/[C@H]1C[C@@H]1C(F)F
Product: CC#CC=C=CCCC(F)F
Barrier: 61.1 ± 2.1 kcal/mol
Reaction energy: 7.1 ± 0.8 kcal/mol

Reactant: C=CC[C@H]1C[C@@H]1/C=C/C(C)(C)C
Product: CC(C)(C)/C=C/[C@@H]1C[C@H]2C[C@H]2C1
Barrier: 57.5 ± 2.1 kcal/mol
Reaction energy: -18.4 ± 0.5 kcal/mol

Reactant: C=CC[C@H]1C[C@@H]1/C=C/C(C)(C)C
Product: C=CC.CC(C)(C)/C=C/C1=CC1
Barrier: 70.6 ± 0.5 kcal/mol
Reaction energy: 42.9 ± 0.5 kcal/mol

Reactant: OC[C@H]1C[C@@H]1/C=C\[SiH3]
Product: CC(/C=C\C=[SiH2])CO
Barrier: 59.7 ± 2.1 kcal/mol
Reaction energy: 7.5 ± 0.6 kcal/mol